[R]CC(=O)Cl with cyanide (substitution at carbon): calculated barriers for 10 substituents R (gas phase, no zero-point energy; relative to the pair in contact; products in contact; lowest routes found; ±0.6 kcal/mol)

R = 2-oxopropyl: CC(=O)CCC(=O)Cl.[C-]#N → CC(=O)CCC(=O)C#N.[Cl-]

| R | barrier relative to R = H (kcal/mol) | reaction energy (kcal/mol) |
|---|---|---|
| dimethylamino | -3.5 | -25.5 |
| cyanomethyl | -2.3 | -19.4 |
| propynyl | -1.2 | -21.4 |
| methoxy | -0.2 | -19.8 |
| H | 0.0 | -21.2 |
| 4-pyridyl | 0.0 | -20.1 |
| isopropenyl | 2.0 | -19.8 |
| tert-butyl | 2.6 | -20.1 |
| 2-oxopropyl | 2.8 | -13.6 |
| aminomethyl | 6.0 | -19.4 |
(R = H: 4.2 kcal/mol)